Loss of methane, calculated (electronic energies, gas phase; products apart; closed-shell steps only)

barrier, reaction energy in kcal/mol
C=CN(C)N=C(C)C → C.C=C/N=N/C(=C)C: 73 ± 2, 14 ± 1
CCC(C)/N=C(/N)CC=O → C.CC/C=N/C(N)=C\C=O: 73 ± 1, 17 ± 1
CO/N=C(\C)C(C)SS → C.C=C(N=O)C(C)SS: 80 ± 2, 28 ± 1
C/C=C(\CC)ONC → C.C=CC(=C)ONC: 83 ± 2, 18 ± 1
CCNCC[SiH2]C → C.C=NCC[SiH2]C: 85 ± 2, 16 ± 1
CN(C=S)C(C)(C)C → C.CC(C)(C)N=C=S: 86 ± 2, 0 ± 1
CCC(C)(N)CC#CP → C.CCC(=N)CC#CP: 87 ± 2, 15 ± 1
CO[C@H](C)[C@@H](C)SC → C.CSC(C)(C)C=O: 87 ± 1, -4 ± 1
CC(C)(N)N → C.CC(=N)N: 88 ± 1, 6 ± 1
CC[C@](F)(O[C@H](C)N)[C@H](C)O → C.CC[C@@](F)(C=O)O[C@H](C)N: 95 ± 1, 17 ± 1
CCC(N)(CCN)SC → C.NCCC1(N)CCS1: 96 ± 2, 14 ± 1
CC(N)=C=CC(C)(N)F → C.CC(N)=C=CC(=N)F: 106 ± 1, 15 ± 1